Lowest calculated barriers found (electronic energies, gas phase; reactants and products apart; from a machine-learned potential, ±0.5 kcal/mol)

Reactant: C=C=C([SiH3])C(C)N
Product: CC#C[SiH3].CC=N
Barrier: 44.9 kcal/mol
Reaction energy: 12.2 kcal/mol

Reactant: C=C=C([SiH3])C(C)N
Product: C/[C-]=C1\[SiH2][NH2+]C1C
Barrier: 50.7 kcal/mol
Reaction energy: 43.6 kcal/mol

Reactant: C=C=C([SiH3])C(C)N
Product: C#C/C([SiH3])=C\C.N
Barrier: 53.2 kcal/mol
Reaction energy: 15.8 kcal/mol

Reactant: C=C=C([SiH3])C(C)N
Product: C=C=C1[SiH2]NC1C.[H][H]
Barrier: 63.9 kcal/mol
Reaction energy: 17.4 kcal/mol

Reactant: C=C=C([SiH3])C(C)N
Product: CC1C=C([SiH3])CN1
Barrier: 79.8 kcal/mol
Reaction energy: -19.6 kcal/mol

---

Reactant: C=C1NN(C)S1.FC1(S)CC1=S
Product: CN1N=C(C[C@@]2(S)C[C@@]2(F)S)S1
Barrier: 0.9 kcal/mol
Reaction energy: -51.7 kcal/mol

---

Reactant: C=C/C=C/O.CSN1C=C1
Product: CSN1[C@@H]2[C@@H](O)C=CC[C@@H]21
Barrier: 8.1 kcal/mol
Reaction energy: -80.2 kcal/mol